Calculated reactions (gas phase, no zero-point energy; reactants and products apart; from a machine-learned potential)

CC(/C=[CH:2]\Br)=[CH2:1].FCC1C[SiH2:3]1 → CC(=C[C@@H:2](Br)[Si@H:3]1C[C@@H]1CF)[CH3:1] (addition): broken Si3–H4; formed C1–H4, C2–Si3; ΔE = -33.2 ± 0.8 kcal/mol   barrier 33.2 ± 0.8 kcal/mol

CC(/C=[CH:2]\Br)=[CH2:1].FCC1C[SiH2:3]1 → C/C(=C/[CH2:2]Br)[CH2:1][Si@H:3]1C[C@@H]1CF (addition): broken Si3–H4; formed C1–Si3, C2–H4; ΔE = -34.2 ± 0.8 kcal/mol   barrier 35.9 ± 0.8 kcal/mol

C=C1CC[C:1](C)([Cl:2])[CH2:3]1 → C=C1CC[C:1](C)=[CH:3]1.[ClH:2] (loss of hydrogen chloride): broken C1–Cl2, C3–H4; formed Cl2–H4; ΔE = +14.2 ± 0.6 kcal/mol   barrier 47.1 ± 0.6 kcal/mol

C=C1C[CH2:1][C:2](C)([Cl:3])C1 → C=C1C[CH:1]=[C:2](C)C1.[ClH:3] (loss of hydrogen chloride): broken C1–H4, C2–Cl3; formed Cl3–H4; ΔE = +18.7 ± 0.6 kcal/mol   barrier 50.5 ± 0.6 kcal/mol

C=C1C[CH2:1][C:2](C)([Cl:3])C1 → C=C1C[C@H:1]([Cl:3])[C@H:2](C)C1 (rearrangement): broken C1–H4, C2–Cl3; formed C1–Cl3, C2–H4; ΔE = +1.9 ± 0.6 kcal/mol   barrier 62.1 ± 0.6 kcal/mol

CC1(Cl)C[C:2](=[CH2:1])C[CH2:3]1 → C[C@@]1(Cl)C[C@:2]2([CH3:1])C[C@H:3]12 (rearrangement): broken C3–H4; formed C1–H4, C2–C3; ΔE = +24.7 ± 0.6 kcal/mol   barrier 88.8 ± 2.1 kcal/mol

ClC1([CH3:3])CC[C:2](=[CH2:1])C1 → Cl[C@@]12CC[C@@:2]([CH3:1])(C1)[CH2:3]2 (rearrangement): broken C3–H4; formed C1–H4, C2–C3; ΔE = +8.5 ± 0.6 kcal/mol   barrier 97.3 ± 0.6 kcal/mol